Partners for CC(C)(C)CC(=O)F: lowest calculated barriers found (gas phase, electronic energies; reactants and products apart)

- formic acid → CC(C)(C)CC(O)(F)OC=O (barrier 15.0 ± 0.8 kcal/mol, reaction energy -0.9 ± 0.8 kcal/mol)
- ammonia → CC(C)(C)CC(N)=O.F (barrier 25.7 ± 0.6 kcal/mol, reaction energy -5.3 ± 0.6 kcal/mol)
- hydrogen chloride → CC(C)(C)CC(=O)Cl.F (barrier 26.0 ± 0.6 kcal/mol, reaction energy +3.2 ± 0.6 kcal/mol)
- vinyl alcohol → CC(C)(C)CC(O)(F)CC=O (barrier 26.2 ± 0.8 kcal/mol, reaction energy -11.6 ± 0.8 kcal/mol)
- ozone → CC(C)(COOO)CC(=O)F (barrier 27.5 ± 2.1 kcal/mol, reaction energy -44.2 ± 0.8 kcal/mol)
- dimethylamine → CN(C)C(O)(F)CC(C)(C)C (barrier 27.8 ± 0.8 kcal/mol, reaction energy -4.9 ± 0.8 kcal/mol)
- water → CC(C)(C)CC(=O)O.F (barrier 31.6 ± 0.6 kcal/mol, reaction energy -5.3 ± 0.6 kcal/mol)
- cyclopentadiene → CC(C)(C)CC(O)(F)C1C=CC=C1 (barrier 38.9 ± 0.9 kcal/mol, reaction energy -3.7 ± 0.9 kcal/mol)
- hydrogen fluoride → CC(C)(C)CC(O)(F)F (barrier 39.3 ± 0.6 kcal/mol, reaction energy -3.6 ± 0.6 kcal/mol)
- methyl vinyl ether → COC(C)O/C(F)=C\C(C)(C)C (barrier 40.1 ± 0.8 kcal/mol, reaction energy +7.3 ± 0.8 kcal/mol)